Calculated relative energies of isomers, kcal/mol (electronic energies, gas phase; best shapes found; machine-learned potential, ±0.7 kcal/mol)

| isomer | energy |
|---|---|
| C[C@H]1N=NC[C@@H](N)[C@]1(C)CF | 0.0 |
| C[C@H]1N=[NH+][CH-][C@@H](N)[C@]1(C)CF | 9.4 |
| C=NN[C@H](C)[C@](C)(C=N)CF | 11.8 |
| C=C[C@@](C)(CF)[C@H](N)CN=N | 16.1 |
| C/N=N\[C@H](C)[C@](C)(C=N)CF | 18.6 |

---

| isomer | energy |
|---|---|
| C=C/C(CN)=C(\C)C=O | 0.0 |
| C=CC(=C\N)/C(C)=C\O | 0.1 |
| C=C(C=O)/C(=C\C)CN | 0.6 |
| C=CC1(/C(C)=C\O)CN1 | 15.2 |
| C=C=C(CN)/C(C)=C\O | 19.0 |